Substituent effects on [R]C(C=C)OC=C, calculated (gas phase, electronic energies; closed-shell steps only; lowest routes found; ±1.9 kJ/mol)

R = isopropyl: C=COC(C=C)C(C)C → CC(C)C1=CCCCO1

| R | barrier relative to R = H (kJ/mol) | reaction energy (kJ/mol) |
|---|---|---|
| ethynyl | -33 | -118 |
| cyano | -28 | -118 |
| carbamoyl | -28 | -112 |
| amino | -22 | -107 |
| fluoromethyl | -18 | -108 |
| hydroxy | -17 | -106 |
| oxiranyl | -16 | -108 |
| cyclobutyl | -15 | -108 |
| allyl | -14 | -106 |
| isopropyl | -13 | -104 |
| cyanomethyl | -9 | -105 |
| acetamido | -9 | -84 |
| difluoromethyl | -8 | -101 |
| methoxymethyl | -4 | -100 |
| aminomethyl | -2 | -102 |
| H | 0 | -96 |
(R = H: 293 kJ/mol)